Substituent effects on [R]CC(O)(O)C(F)F (loss of water), calculated (gas phase, no zero-point energy; lowest routes found; machine-learned potential, ±0.6 kcal/mol)

R = trifluoromethyl: OC(O)(CC(F)(F)F)C(F)F → O.O=C(CC(F)(F)F)C(F)F

barrier, kcal/mol
CC(O)(O)C(F)F → CC(=O)C(F)F.O: 47.0
OC(O)(CCl)C(F)F → O.O=C(CCl)C(F)F: 47.3
OC(O)(CC(F)(F)F)C(F)F → O.O=C(CC(F)(F)F)C(F)F: 49.7
C#CCC(O)(O)C(F)F → C#CCC(=O)C(F)F.O: 49.9
OC(O)(CCF)C(F)F → O.O=C(CCF)C(F)F: 50.0